Computed reactions and their energies (electronic energies, gas phase; products apart; closed-shell steps only; machine-learned potential, ±0.6 kcal/mol)

C#C[C@H]1C[C@H](F)N1

| product | reaction energy (kcal/mol) |
|---|---|
| C#CC1CC=N1.F | 16 |
| C#CC1C=CN1.F | 25 |
| FC1CC2[C-]=C[NH+]12 | 58 |
| C=C1[C@H]2C[C@H](F)N12 | 9 |
| C#CC(C)/N=C\F | -7 |

C#C/C=C(/Cl)C(=C)S

| product | reaction energy (kcal/mol) |
|---|---|
| SC1=C(Cl)C=C=CC1 | 6 |
| C=C=CC1(Cl)SC1=C | 7 |
| C=C=C(Cl)C=C=CS | 13 |
| C=C1SC=C=CC1Cl | 6 |

C=C1OC1CC(=O)F

| product | reaction energy (kcal/mol) |
|---|---|
| O=C(F)CC1CC1=O | -8 |
| C=C(O)/C=C/C(=O)F | -27 |
| C=C(O)/C=C\C(=O)F | -26 |
| C=CC(=C)OC(=O)F | -20 |
| O=C1C[C@]2(F)C[C@H]1O2 | -6 |
| C=CC(=O)CC(=O)F | -30 |
| CC(=O)/C=C\C(=O)F | -30 |
| C#CC(O)CC(=O)F | -3 |

C=C1OC(=O)CC1C

| product | reaction energy (kcal/mol) |
|---|---|
| CC1CC(=O)CC1=O | -1 |
| C=C(O)C(C)C=C=O | 31 |
| C=C1OC(O)=CC1C | 24 |
| CC(=O)C(C)C=C=O | 19 |
| C#CC(C)CC(=O)O | 23 |
| C=C=C(C)CC(=O)O | 21 |

COC1(N)[C@H](C)[C@H]1C

| product | reaction energy (kcal/mol) |
|---|---|
| CO.C[C@H]1C(=N)[C@@H]1C | 28 |

N[C@H]1C[C@](N)(F)C[C@@H]1O

| product | reaction energy (kcal/mol) |
|---|---|
| F.N=C1C[C@H](N)[C@@H](O)C1 | 16 |
| C[C@@](N)(F)C[C@H](N)C=O | 4 |
| C[C@](N)(F)C[C@H](O)C=N | 11 |